Calculated barriers (gas phase, no zero-point energy; relative to separate molecules; closed-shell steps only; machine-learned potential)

reaction, barrier (kcal/mol)
C=CC#CNC(N)=O>>C=CC#C/N=C(/[NH3+])[O-],45.6 ± 0.6
C=CC#CNC(N)=O>>C=CC#CNC(=N)O,48.3 ± 0.6
C=CC#CNC(N)=O>>C=CC#CN.N=C=O,53.1 ± 0.6
C=CC#CNC(N)=O>>CC=C=C=NC(N)=O,68.5 ± 0.6
C=CC#CNC(N)=O>>C=CC=C=NC(N)=O,69.2 ± 0.6
C=CC#CNC(N)=O>>N=C=C=CCC(N)=O,79.5 ± 0.6
C/C(C#CF)=C1/OCC2CN12>>C=CCN1C(=O)C1(C)C#CF,48.6 ± 0.8
COC(=S)C(=S)C(C)N>>C=CN.COC(S)=C=S,53.0 ± 0.6
COC(=S)C(=S)C(C)N>>C=O.CC(N)C(S)=C=S,62.8 ± 0.6
COC(=S)C(=S)C(C)N>>C[C@@H](N)[C@H]1SCOC1=S,66.0 ± 2.1
COC(=S)C(=S)C(C)N>>COC(=S)/C(S)=C(\C)N,68.2 ± 0.6
COC(=S)C(=S)C(C)N>>C=O.CC(N)C1=C(S)S1,73.7 ± 0.6
CC(O)C(C)(C)C1=CC1>>CC(C)=C1CC1.CC=O,40.5 ± 0.4
CC(O)C(C)(C)C1=CC1>>C.CC(=C1C=C1)C(C)O,81.5 ± 2.0
CC(O)C(C)(C)C1=CC1>>CC(C)C1=CC1.CC=O,89.2 ± 0.4
C/C(=C\P)C(C)C>>C=C(C=P)C(C)C.[H][H],55.3 ± 0.5
C/C(=C\P)C(C)C>>CC(C)C(C)C=P,71.9 ± 0.5
C/C(=C\P)C(C)C>>C[C@@H]1C[C@@]1(C)CP,85.5 ± 2.1
CC(C)=C1NN1.O=C1SS1>>CC1(C)SC(=S)OC12NN2,8.8 ± 0.7
CC(C)=C1NN1.O=C1SS1>>CC1(C)OC(=S)SC12NN2,11.4 ± 2.1
CC(C)=C1NN1.O=C1SS1>>CC(C)(C1=NN1)C1(O)SS1,22.9 ± 0.7
OC#CN1NC(O)S1>>OC#C/N=[NH+]/C(O)[S-],18.8 ± 2.1
OC#CN1NC(O)S1>>O=CNN(S)C#CO,26.1 ± 0.6
OC#CN1NC(O)S1>>OC1=C=NSC(O)N1,41.0 ± 0.6
C=C1C(C)N1O.CC(=O)C(Cl)Br>>C=C1[C@@H](C)N1O[C@](C)(O)[C@H](Cl)Br,34.4 ± 0.8
C=C1C(C)N1O.CC(=O)C(Cl)Br>>C/C(O[C@@]1(C)[C@@H](C)N1O)=C(/Cl)Br,36.2 ± 0.8